CC(=O)S with 5 partners: lowest computed barriers found (gas phase, no zero-point energy; reactants and products apart)

| partner | products | barrier (kcal/mol) | reaction energy (kcal/mol) |
|---|---|---|---|
| dimethylborane | CB(C)S.CC=O | 11.3 ± 0.5 | -22.7 ± 0.5 |
| hydroxyborane | CC(S)OBO | 17.8 ± 0.4 | -44.0 ± 0.4 |
| 1-methoxybutadiene | CO[C@H]1C=CC[C@@](C)(S)O1 | 27.4 ± 0.7 | -17.9 ± 0.7 |
| hydrogen fluoride | CC(O)(F)S | 36.3 ± 0.3 | -1.3 ± 0.3 |
| phosphine | CC(O)(P)S | 53.5 ± 0.3 | -3.1 ± 0.4 |